Calculated relative energies of isomers, kJ/mol (electronic energies, gas phase; best shapes found; ±2 kJ/mol)

isomer,energy
C=C1CSSC1S,0
C=C(C)C(=S)SS,13
C=C(C=S)CSS,41
C=C1CSC1SS,50
CC12CSC1S2=S,95